Calculated relative energies of isomers, kcal/mol (gas phase, electronic energies; best shapes found; ±0.6 kcal/mol)

| isomer | energy |
|---|---|
| C[C@H]1O[C@](O)(F)C(=N)CS1 | 0 |
| CC(=O)SC/C(N)=C(/O)F | 4 |
| C=C(N)C(O)(F)OC(C)=S | 10 |
| CC(=S)O[C@]1(F)O[C@]1(C)N | 24 |

---

| isomer | energy |
|---|---|
| CCC(C)(Br)CC | 0 |
| CCC(Br)C(C)C | 1 |
| CC[C@H](C)[C@@H](C)Br | 2 |

---

| isomer | energy |
|---|---|
| CC(NO)C(N)=S | 0 |
| CC(NO)C(=N)S | 12 |
| C/C(NO)=C(/N)S | 17 |
| C[C@H]1NO[C@@]1(N)S | 21 |

---

| isomer | energy |
|---|---|
| C=C[C@H]1CNO[C@@H]1N | 0 |
| C/C=C/CNOC=N | 5 |
| C=CC(C=N)CNO | 10 |

---

| isomer | energy |
|---|---|
| CCC(=O)SC(=O)Cl | 0 |
| CCC(=S)OC(=O)Cl | 10 |
| C/C=C(/O)SC(=O)Cl | 10 |

---

| isomer | energy |
|---|---|
| CC1=N[C@]2(S)C[C@H](C)[C@H]1C2 | 0 |
| CC1=NC(=S)CC1C(C)C | 0 |
| CC1=C(C(C)C)CC(S)=N1 | 3 |
| C=C(C(C)C)C(C)N=C=S | 10 |
| CC(=N)C(C=C=S)C(C)C | 26 |
| CC(C)[C@H]1[C@H]2SC2=N[C@H]1C | 50 |